Easiest reactions found, calculated (electronic energies, gas phase; reactants and products apart; closed-shell steps only; machine-learned potential)

From N=C1S[C@@H]2C[C@]12P

| product | barrier (eV) | reaction energy (eV) |
|---|---|---|
| [NH-]C1=C(P)CC=[S+]1 | 1.36 ± 0.09 | 1.02 ± 0.09 |
| N=C=C(P)CC=S | 1.46 ± 0.02 | 0.26 ± 0.02 |
| CC1SC(=N)C1=P | 2.77 ± 0.09 | -0.52 ± 0.02 |
| N=CSC1CC1=P | 3.65 ± 0.02 | 0.65 ± 0.02 |
| N#CS[C@@H]1C[C@H]1P | 3.81 ± 0.02 | -0.26 ± 0.02 |

From CC(C)/C(Cl)=N/N

| product | barrier (eV) | reaction energy (eV) |
|---|---|---|
| CC(C)C#[N+][NH-].Cl | 1.64 ± 0.02 | 1.95 ± 0.02 |
| CC1C/C1=N\N.Cl | 3.08 ± 0.02 | 1.92 ± 0.02 |
| CC(C)=C(Cl)NN | 3.21 ± 0.02 | 0.63 ± 0.02 |
| CC(C)Cl.[C-]#[N+]N | 3.88 ± 0.02 | 1.72 ± 0.02 |

From N#C/N=N/C(=O)CN

| product | barrier (eV) | reaction energy (eV) |
|---|---|---|
| C=N.N=C=NN=C=O | 1.12 ± 0.02 | 0.55 ± 0.02 |
| N#CN/N=C(/[O-])C=[NH2+] | 1.46 ± 0.03 | 0.29 ± 0.02 |
| N#C/N=[NH+]/C([O-])=C/N | 1.78 ± 0.02 | 0.05 ± 0.09 |

From C[C@@H]1CC[SiH2]S[C@H]1N

| product | barrier (eV) | reaction energy (eV) |
|---|---|---|
| CC(C=N)CC[SiH2]S | 1.44 ± 0.02 | 0.55 ± 0.02 |
| C/C(=C\N)CC[SiH2]S | 1.85 ± 0.02 | 0.53 ± 0.02 |
| CC(CC[SiH3])C(N)=S | 2.86 ± 0.02 | 0.95 ± 0.02 |
| CC1=CS[SiH2]CC1.N | 3.25 ± 0.02 | 0.62 ± 0.02 |
| CCCC[SiH2]SC=N | 4.65 ± 0.02 | 0.66 ± 0.02 |
| CC1(C)C[SiH2]SC1N | 5.48 ± 0.03 | -0.12 ± 0.02 |

From SC1C=NC1

| product | barrier (eV) | reaction energy (eV) |
|---|---|---|
| C=N/C=C/S | 1.28 ± 0.02 | -0.29 ± 0.02 |
| C=N/C=C\S | 1.83 ± 0.02 | -0.38 ± 0.02 |
| C1N[C@@H]2S[C@H]12 | 2.51 ± 0.02 | 0.12 ± 0.02 |
| C#N.C=CS | 3.01 ± 0.09 | -0.05 ± 0.02 |
| C1=CN=C1.S | 3.48 ± 0.09 | 2.42 ± 0.02 |

From CCC(=C=NO)ON

| product | barrier (eV) | reaction energy (eV) |
|---|---|---|
| CCC(O)(C#N)ON | 1.15 ± 0.09 | -3.02 ± 0.02 |
| CCC#CNO.N=O | 2.34 ± 0.03 | 1.65 ± 0.02 |

From C1CC2=NC(CCO2)N1

| product | barrier (eV) | reaction energy (eV) |
|---|---|---|
| C=C1N=CCCO1.C=N | 0.96 ± 0.03 | 0.16 ± 0.03 |
| N=C1CC/N=C\CCO1 | 1.55 ± 0.03 | -1.06 ± 0.03 |
| C=C.O=C1CCNC=N1 | 1.70 ± 0.03 | -0.99 ± 0.03 |
| C1=C2NC(CCO2)NC1 | 2.42 ± 0.03 | -0.10 ± 0.03 |

From CC1=C(C(=O)O)OCC1

| product | barrier (eV) | reaction energy (eV) |
|---|---|---|
| C=C1CCOC1=C(O)O | 1.99 ± 0.02 | 1.12 ± 0.02 |
| C=C1CCOC1=C=O.O | 3.11 ± 0.02 | 2.15 ± 0.02 |
| CC1=CCOC1=C(O)O | 3.72 ± 0.02 | 0.99 ± 0.02 |

From BrC1=NNCC1.O=C1[C@H]2CS[C@@H]12

| product | barrier (eV) | reaction energy (eV) |
|---|---|---|
| O[C@]1(N2NCC=C2Br)[C@@H]2SC[C@@H]21 | 1.46 ± 0.04 | -0.71 ± 0.04 |
| Br[C@]1(O[C@@H]2[C@H]3CS[C@H]32)CCN=N1 | 1.68 ± 0.04 | -0.93 ± 0.04 |

From C/N=N/CN=C=C=O

| product | barrier (eV) | reaction energy (eV) |
|---|---|---|
| C=NN(C)C(=O)C#N | 0.15 ± 0.03 | -2.52 ± 0.02 |
| CN/N=C/N=C=C=O | 2.40 ± 0.02 | -0.14 ± 0.02 |

From CO/N=C(\C)C(=O)F

| product | barrier (eV) | reaction energy (eV) |
|---|---|---|
| C.C=C(N=O)C(=O)F | 3.42 ± 0.09 | 1.43 ± 0.02 |
| C/C(=C(/O)F)N1CO1 | 4.04 ± 0.03 | 1.66 ± 0.02 |

From CSC1=NC1C.ClC1C=N1

| product | barrier (eV) | reaction energy (eV) |
|---|---|---|
| CS[C@@H]1[C@H](C)N1[C@@H]1N=C1Cl | 1.20 ± 0.03 | -1.03 ± 0.03 |
| CS[C@@]1(N2C[C@@H]2Cl)N=C1C | 1.69 ± 0.03 | -1.17 ± 0.03 |